[1,3] hydrogen shift, calculated (gas phase, electronic energies; closed-shell steps only; machine-learned potential, ±0.6 kcal/mol)

barrier, reaction energy in kcal/mol
CN(N)[C@@H](S)[C@@H](N)Br>>C[NH+](N)C([S-])C(N)Br  29.9  9.8
CC1CC(O)=NCO1>>CC1CC(=O)NCO1  36.5  -6.8
CC/N=C1\N=C=C(C)CN1>>CCNC1=NCC(C)=C=N1  47.5  -6.6
C=C(O)/C(C)=C(\C#N)CC>>CC/C(C#N)=C(\C)C(C)=O  57.1  -10.6
CCC/C(C)=C(\O)S>>CCCC(C)C(=O)S  59.5  -16.3
O=[N+]([O-])/C=C/Br>>[O-][N+](O)=C=CBr  62.1  37.3
C#CC/C=C/[N+](=O)[O-]>>C#CCC=C=[N+]([O-])O  64.7  40.1
C/N=C1/CON(C)CO1>>CNC1=CON(C)CO1  67.5  8.2
CNC1C=CCC1=C=S>>CNC1C=CC=C1C=S  69.5  -8.3
C#C[C@@](Cl)(CC)[C@H](N)C=O>>C#CC(Cl)(CC)/C(N)=C\O  75.7  9.8